Calculated relative energies of isomers, kJ/mol (gas phase, no zero-point energy; best shapes found; ±2 kJ/mol)

| isomer | energy |
|---|---|
| C[C@@H]1N[C@@H](C)C1[SiH2]F | 0 |
| C/C=C(\F)C(C)N[SiH3] | 120 |
| C=C[C@@](F)([SiH3])[C@H](C)N | 200 |
| C[C@@H]1N[C@@H](C)C1(F)[SiH3] | 221 |